O=[N+]([O-])C1CO1 with 9 partners: lowest computed barriers found (gas phase, no zero-point energy; reactants and products apart; machine-learned potential, ±0.6 kcal/mol)

- trimethylamine → C[N+](C)(C)CC([O-])[N+](=O)[O-] (barrier 11.9 kcal/mol, reaction energy -12.8 kcal/mol)
- methylamine → CNCC=O.O=NO (barrier 15.3 kcal/mol, reaction energy -25.1 kcal/mol)
- hydroxyborane → [O-][NH+](OBO)C1CO1 (barrier 24.7 kcal/mol, reaction energy -33.6 kcal/mol)
- phosphine → O=CC[PH3]ON=O (barrier 24.9 kcal/mol, reaction energy -19.3 kcal/mol)
- hydrogen bromide → ON(OBr)C1CO1 (barrier 25.1 kcal/mol, reaction energy 23.7 kcal/mol)
- hydrogen sulfide → O=CCS.O=NO (barrier 28.9 kcal/mol, reaction energy -27.2 kcal/mol)
- hydrogen chloride → O=CCCl.O=NO (barrier 29.0 kcal/mol, reaction energy -22.3 kcal/mol)
- dimethylamine → CN(C)CC(O)[N+](=O)[O-] (barrier 35.1 kcal/mol, reaction energy -41.2 kcal/mol)
- methanol → CO[N+]([O-])(O)C1CO1 (barrier 48.2 kcal/mol, reaction energy 28.7 kcal/mol)